Computed reactions, easiest found (gas phase, electronic energies; reactants and products apart; closed-shell steps only)

N/C=C/C(O)(S)CO
→ N/C=C/C(=O)CO.S: Ea = 143 ± 2 kJ/mol; reaction energy 3 ± 2 kJ/mol  (loss of hydrogen sulfide)
→ N/C=C/C(=S)CO.O: Ea = 161 ± 2 kJ/mol; reaction energy 10 ± 2 kJ/mol  (loss of water)
→ [NH2+]=CCC(O)([S-])CO: Ea = 163 ± 2 kJ/mol; reaction energy 110 ± 2 kJ/mol  ([1,3] hydrogen shift)
→ N[C@@H]1C[C@@](O)(S)CO1: Ea = 234 ± 2 kJ/mol; reaction energy -40 ± 2 kJ/mol
→ N/C=C/[C@@H](O)[C@@H](O)S: Ea = 276 ± 2 kJ/mol; reaction energy -1 ± 2 kJ/mol


C[C@@]1(N)CNO[C@@H]1F
→ CC(=N)CN.O=CF: Ea = 214 ± 9 kJ/mol; reaction energy -91 ± 2 kJ/mol
→ CC1(N)C[NH+]([O-])C1F: Ea = 269 ± 9 kJ/mol; reaction energy 150 ± 2 kJ/mol  ([1,2] shift of a group)


C=C=C(N)C(C=O)=C(C)C
→ C=C=C(N)/C(=C/O)C(=C)C: Ea = 141 ± 3 kJ/mol; reaction energy 42 ± 3 kJ/mol  ([1,5] hydrogen shift)
→ C=C=C(N)[C@@]1(C=O)C[C@@H]1C: Ea = 284 ± 9 kJ/mol; reaction energy 33 ± 3 kJ/mol
→ C=C(C)[C@@]1(C=O)C(=C)[C@@H]1N: Ea = 295 ± 3 kJ/mol; reaction energy 39 ± 3 kJ/mol


CC1=C([C@@H](C)O)C[C@@H](C)C1
→ C=C1CC(C)C/C1=C\C.O: Ea = 274 ± 2 kJ/mol; reaction energy 58 ± 2 kJ/mol  (loss of water)
→ C[C@H]1C[C@H](C)[C@]2(C1)O[C@@H]2C: Ea = 316 ± 2 kJ/mol; reaction energy 52 ± 2 kJ/mol
→ C[C@@H](O)[C@]12C[C@H](C[C@@H]1C)C2: Ea = 333 ± 9 kJ/mol; reaction energy 57 ± 2 kJ/mol
→ C[C@@H](O)[C@@H]1[C@@H]2[C@@H](C)C[C@@]21C: Ea = 350 ± 9 kJ/mol; reaction energy 130 ± 2 kJ/mol
→ C/C=C1/CC(C)C=C1C.O: Ea = 360 ± 2 kJ/mol; reaction energy 49 ± 2 kJ/mol  (loss of water)
→ C.CC1=C(C=O)CC(C)C1: Ea = 376 ± 2 kJ/mol; reaction energy 33 ± 2 kJ/mol  (loss of methane)


CC(Cl)(Br)BO.COC12[CH-][S+]1O2
→ CO[C@@]1(OB[C@@](C)(Cl)Br)CSO1: Ea = 114 ± 4 kJ/mol; reaction energy -93 ± 4 kJ/mol


B[C@@H]1C[C@H]1CF.C=C=CC#CS
→ C=C=C/C(=[BH-]\[C@@H]1C[C@H]1CF)C=[SH+]: Ea = 3 ± 4 kJ/mol; reaction energy -230 ± 4 kJ/mol  (addition)


C=NCCCC(=C)CC
→ C/C=C1/CCCNCC1: Ea = 169 ± 3 kJ/mol; reaction energy -55 ± 3 kJ/mol
→ C=C(CC)CC[N+](=C)[CH2-]: Ea = 350 ± 9 kJ/mol; reaction energy 149 ± 3 kJ/mol  ([1,2] shift of a group)


BC1=NNS1.NNC1CS1
→ N/[NH+]=C(/S)C[BH2-]C1=NNS1: Ea = 244 ± 9 kJ/mol; reaction energy -107 ± 3 kJ/mol